Easiest reactions found, calculated (electronic energies, gas phase; reactants and products apart; closed-shell steps only; from a machine-learned potential)

reaction, reaction energy, barrier (kcal/mol)
C/C=C(\Br)[SiH2]C -> C/C=C\[SiH](C)Br | -33.5 ± 0.4 | 52.5 ± 0.4
C/C=C(\Br)[SiH2]C -> Br.C[SiH2]C1=CC1 | 50.7 ± 0.5 | 73.7 ± 0.5
C/C=C(\Br)[SiH2]C -> CCC1(Br)C[SiH2]1 | 22.7 ± 0.4 | 81.7 ± 2.0
C/C=C(\Br)[SiH2]C -> C#CBr.C[SiH2]C | 47.7 ± 0.4 | 107.0 ± 0.5
O=C/C=C\c1ccco1.[CH2-][S+](C)C -> C[S+](C)CC(C=O)[CH-]c1ccco1 | -6.4 ± 0.9 | 20.1 ± 0.9
C#C[C@H]1CC[C@H]2NC2=C1N -> C#CC1CCC2[C-]3[NH+]2C31N | 26.7 ± 0.7 | 27.8 ± 0.7
N=COC(=O)Cl.O=C(Cl)C1=CS1 -> N=COC(=O)S/C(=C/Cl)C(=O)Cl | -51.9 ± 0.9 | 19.7 ± 0.8
N=COC(=O)Cl.O=C(Cl)C1=CS1 -> Cl.O=C(Cl)O/C=N\C(=O)C1=CS1 | -3.1 ± 0.8 | 20.4 ± 0.8
C=C=C(OC)C(Cl)CC -> C=O.CC#CC(Cl)CC | 10.7 ± 0.6 | 52.2 ± 0.6
C=C=C(OC)C(Cl)CC -> C=C=C(/C=C/C)OC.Cl | 15.2 ± 0.6 | 54.3 ± 0.6
C=C=C(OC)C(Cl)CC -> C=C[C@@]1(OC)[C@@H](C)[C@H]1Cl | -1.3 ± 0.6 | 55.9 ± 0.7
C=C=C(OC)C(Cl)CC -> C=C[C@]1(OC)CC[C@@H]1Cl | -7.7 ± 0.6 | 61.9 ± 2.1
C=N[C@H](N)[C@@H](F)C#CC=O -> N/C=N/CC(=C=CF)C=O | -14.0 ± 0.7 | 28.7 ± 0.7
C=N[C@H](N)[C@@H](F)C#CC=O -> C=N.N=CC(F)C#CC=O | 22.2 ± 0.7 | 60.3 ± 0.7
C=N[C@H](N)[C@@H](F)C#CC=O -> NC1=NCC(C=O)=CC1F | -55.5 ± 0.7 | 60.8 ± 0.7
C=N[C@H](N)[C@@H](F)C#CC=O -> N[C@@H]1[C@@H](F)C2=C=CON1C2 | 48.4 ± 0.8 | 61.9 ± 0.8
C=N[C@H](N)[C@@H](F)C#CC=O -> C=NC(N)C(F)=C=C=CO | 14.6 ± 0.7 | 62.3 ± 0.7
CCC(C)(NN=O)C(C)=S -> CC[C@]1(C)N=NO[C@@]1(C)S | -14.5 ± 0.7 | 38.2 ± 0.7
CCC(C)(NN=O)C(C)=S -> C/C=C(\C)C(C)=S.N=NO | 15.6 ± 0.7 | 53.3 ± 0.7
CCC(C)(NN=O)C(C)=S -> C/C=C(\C)C(C)=S.NN=O | 16.1 ± 0.7 | 83.2 ± 0.7
CCC(C)(NN=O)C(C)=S -> CC/C(C)=N/N=O.CC=S | 29.6 ± 0.7 | 98.6 ± 0.7
CCC(C)(NN=O)C(C)=S -> C.CC/C(=N/N=O)C(C)=S | 26.9 ± 0.7 | 102.8 ± 0.7
CCC(C)(NN=O)C(C)=S -> C.CC/C(=N\N=O)C(C)=S | 23.6 ± 0.7 | 103.1 ± 0.7
CCC(O)C(C)=N -> C/C(N)=C/O.C=C | 32.1 ± 0.5 | 66.5 ± 0.5
CCC(O)C(C)=N -> C/C=C\C(C)=N.O | 16.1 ± 0.5 | 75.7 ± 0.5
CCC(O)C(C)=N -> C/C=C/C(C)=N.O | 12.8 ± 0.5 | 75.9 ± 0.5
CCC(O)C(C)=N -> CC.CC(=N)C=O | 17.2 ± 0.5 | 92.2 ± 0.5
C=CC(C#CN)CO -> C/C=C/C#CN.C=O | 15.8 ± 0.6 | 43.5 ± 0.6
C=CC(C#CN)CO -> C[C@H]1C(=C=N)[C@@H]1CO | 1.7 ± 0.6 | 52.5 ± 0.6
C=CC(C#CN)CO -> C=C/C(=C\[C]N)CO | 13.0 ± 0.6 | 62.0 ± 0.6
C=CC(C#CN)CO -> C=CC(=C)C#CN.O | 5.9 ± 0.6 | 65.3 ± 0.6
C=CC(C#CN)CO -> NC1=C2[C@H](C1)[C@@H]2CO | 32.7 ± 0.6 | 65.6 ± 2.1
C=CC(C#CN)CO -> C=CC(C=C=N)CO | -10.7 ± 0.6 | 76.6 ± 0.6
C=CC(C#CN)CO -> NC#CC1CCOC1 | -7.6 ± 0.6 | 77.1 ± 0.6
CC(C)=CO/C(O)=C(\Cl)Br -> CC(C)C=O.O=C=C(Cl)Br | 14.7 ± 0.7 | 38.2 ± 0.7
CC(C)=CO/C(O)=C(\Cl)Br -> CC(C)=COC(=O)C(Cl)Br | -23.9 ± 0.7 | 45.8 ± 0.7
CC(C)=CO/C(O)=C(\Cl)Br -> CC1(C)[C@H]2O[C@@]2(O)[C@@]1(Cl)Br | 8.9 ± 0.7 | 60.4 ± 0.7
CCO[C@](C)(CO)[C@@H](C)Br -> CCOC(Br)(CO)C(C)C | -3.5 ± 0.7 | 57.4 ± 0.7
CCO[C@](C)(CO)[C@@H](C)Br -> C=C(CO)C(C)Br.CCO | 18.8 ± 0.7 | 69.6 ± 0.7
CCO[C@](C)(CO)[C@@H](C)Br -> C/C(Br)=C(/C)CO.CCO | 18.6 ± 0.7 | 71.1 ± 0.7
CCO[C@](C)(CO)[C@@H](C)Br -> C=O.CCO[C@@H](C)[C@@H](C)Br | 19.9 ± 0.7 | 98.2 ± 0.7
CCO[C@](C)(CO)[C@@H](C)Br -> C[C@@H](Br)[C@@]1(C)CCCO1.O | -7.6 ± 0.7 | 101.1 ± 0.7
C#CC(C)C(=O)N=N -> C#CC(C)[C]O.N#N | 0.0 ± 0.6 | 28.0 ± 0.6
C#CC(C)C(=O)N=N -> CC=C=CNN=C=O | -8.6 ± 0.6 | 33.0 ± 0.6
C#CC(C)C(=O)N=N -> C#C/C(C)=C(\[O-])[NH+]=N | 16.4 ± 2.1 | 51.8 ± 0.6
C#CC(C)C(=O)N=N -> C#CC=C.NN=C=O | 13.4 ± 0.6 | 52.1 ± 0.6
C#CC(C)C(=O)N=N -> CC1=C=COC1N=N | 38.2 ± 0.6 | 70.2 ± 0.6
C#CC(C)C(=O)N=N -> C#C/C(C)=C(/O)N=N | -2.5 ± 0.6 | 74.1 ± 0.6